Lowest calculated barriers found (gas phase, electronic energies; reactants and products apart; closed-shell steps only; machine-learned potential)

From N=C(F)O/C(S)=C\O
  NC1(F)OC=C(S)O1   activation energy 35.0 ± 0.6 kcal/mol, reaction energy -9.2 ± 0.6 kcal/mol
  NC(=O)F.OC=C=S   activation energy 39.9 ± 0.6 kcal/mol, reaction energy 5.2 ± 0.6 kcal/mol
  N#CF.O=C(S)CO   activation energy 55.5 ± 0.6 kcal/mol, reaction energy 18.7 ± 0.6 kcal/mol
  N=C(O)F.OC=C=S   activation energy 58.1 ± 0.6 kcal/mol, reaction energy 23.4 ± 0.6 kcal/mol
  N=C(F)OC(=S)CO   activation energy 58.3 ± 0.6 kcal/mol, reaction energy 0.1 ± 0.6 kcal/mol  ([1,3] hydrogen shift)

---

From CS[C@H](O)[C@@]1(F)[C@H]2ON21
  CSC(O)/C(F)=N/C=O   activation energy 17.6 ± 2.1 kcal/mol, reaction energy -83.2 ± 0.6 kcal/mol
  CSC(O)/C(F)=C\N=O   activation energy 30.6 ± 2.1 kcal/mol, reaction energy -26.9 ± 0.6 kcal/mol
  CS.O=C[C@@]1(F)[C@H]2ON21   activation energy 49.7 ± 0.6 kcal/mol, reaction energy 20.9 ± 0.6 kcal/mol  (loss of methanethiol)

---

From CCCC(=O)C(Cl)CC
  C/C=C/C(=O)CCC.Cl   activation energy 57.6 ± 0.6 kcal/mol, reaction energy 15.1 ± 0.6 kcal/mol  (loss of hydrogen chloride)
  C=C.CCC/C(O)=C/Cl   activation energy 65.0 ± 0.6 kcal/mol, reaction energy 36.3 ± 0.6 kcal/mol  (loss of ethylene)
  CCC/C(O)=C(\Cl)CC   activation energy 68.1 ± 0.6 kcal/mol, reaction energy 10.8 ± 0.6 kcal/mol  ([1,3] hydrogen shift)
  CC/C=C(/O)C(Cl)CC   activation energy 70.6 ± 0.6 kcal/mol, reaction energy 10.8 ± 0.6 kcal/mol  ([1,3] hydrogen shift)
  CCC=C=O.CCCCl   activation energy 88.1 ± 0.6 kcal/mol, reaction energy 28.6 ± 0.6 kcal/mol
  CCC.CCC(Cl)=C=O   activation energy 88.7 ± 0.7 kcal/mol, reaction energy 35.3 ± 0.6 kcal/mol

---

From CS[C@H](C)[C@@H](S)/N=C/Br
  CS[C@H](C)[C@@H]([S-])/[NH+]=C/Br   activation energy 38.8 ± 0.6 kcal/mol, reaction energy 25.2 ± 0.6 kcal/mol  ([1,3] hydrogen shift)
  C=CSC.S/C=N\CBr   activation energy 59.0 ± 0.6 kcal/mol, reaction energy 22.2 ± 0.6 kcal/mol
  C=CSC.S/C=N/CBr   activation energy 62.7 ± 0.6 kcal/mol, reaction energy 22.6 ± 0.6 kcal/mol
  CCSC.S=C/N=C/Br   activation energy 84.3 ± 0.6 kcal/mol, reaction energy 20.8 ± 0.6 kcal/mol

---

From CC(F)/C(CC=S)=C(/N)F
  C[C@H](F)[C@]1(C(=N)F)C[C@H]1S   activation energy 18.5 ± 0.7 kcal/mol, reaction energy 2.0 ± 0.7 kcal/mol
  CC(F)/C(=C/CS)C(=N)F   activation energy 43.9 ± 0.7 kcal/mol, reaction energy -4.3 ± 0.7 kcal/mol
  C=C/C(CC=S)=C(/N)F.F   activation energy 50.2 ± 0.8 kcal/mol, reaction energy 12.4 ± 0.7 kcal/mol  (loss of hydrogen fluoride)
  C/C=C(/CC=S)C(=N)F.F   activation energy 52.6 ± 0.8 kcal/mol, reaction energy 7.7 ± 0.7 kcal/mol  (loss of hydrogen fluoride)
  C[C@H](F)[C@H](/C=C\S)C(=N)F   activation energy 56.0 ± 0.7 kcal/mol, reaction energy -3.5 ± 0.7 kcal/mol
  CC(F)C(=C=N)CC=S.F   activation energy 62.7 ± 0.7 kcal/mol, reaction energy 23.6 ± 0.7 kcal/mol  (loss of hydrogen fluoride)
  CC(F)/C(=C/C=S)C(=N)F.[H][H]   activation energy 69.0 ± 0.7 kcal/mol, reaction energy 28.8 ± 0.7 kcal/mol  (loss of hydrogen)

---

From C=C(C[C@H](F)CC)C[C@@H](C)Cl
  C=C(/C=C\C)CC(F)CC.Cl   activation energy 57.3 ± 0.8 kcal/mol, reaction energy 20.6 ± 0.8 kcal/mol  (loss of hydrogen chloride)
  C=C(C)CC(F)CC.C=CCl   activation energy 65.5 ± 0.8 kcal/mol, reaction energy 28.4 ± 0.8 kcal/mol
  C[C@@H](Cl)C[C@@]1(C)CC[C@@H](F)C1   activation energy 98.5 ± 0.8 kcal/mol, reaction energy -12.9 ± 0.8 kcal/mol

---

From C=C=C(S)C(C)C(N)=O
  C=C=C(S)C(C)C(=N)O   activation energy 46.9 ± 0.6 kcal/mol, reaction energy 11.4 ± 0.6 kcal/mol  ([1,3] hydrogen shift)
  C#C[C@]1(S)[C@H](C)[C@]1(N)O   activation energy 50.5 ± 0.6 kcal/mol, reaction energy 36.6 ± 0.6 kcal/mol
  CC1=C(C(C)C(N)=O)S1   activation energy 53.9 ± 0.6 kcal/mol, reaction energy 6.7 ± 0.6 kcal/mol
  C=C/C(S)=C/C.N=C=O   activation energy 54.2 ± 0.7 kcal/mol, reaction energy 1.2 ± 0.6 kcal/mol  (loss of isocyanic acid)
  C=C=C(S)/C(C)=C(\N)O   activation energy 66.7 ± 0.6 kcal/mol, reaction energy 21.6 ± 0.6 kcal/mol  ([1,3] hydrogen shift)
  C=C=C=S.CCC(N)=O   activation energy 74.1 ± 0.6 kcal/mol, reaction energy 24.1 ± 0.6 kcal/mol
  CC1=C(S)C(C)C(=N)O1   activation energy 76.6 ± 0.7 kcal/mol, reaction energy -15.1 ± 0.6 kcal/mol
  C=C=C(S)CC.N=C=O   activation energy 85.6 ± 0.6 kcal/mol, reaction energy 17.0 ± 0.6 kcal/mol  (loss of isocyanic acid)

---

From O=C(SCCl)C1=COO1
  O=CC(=O)C(=O)SCCl   activation energy 12.3 ± 2.1 kcal/mol, reaction energy -77.1 ± 0.6 kcal/mol  (ring opening)
  O=C=C(C=O)OSCCl   activation energy 17.5 ± 2.1 kcal/mol, reaction energy -45.6 ± 0.7 kcal/mol
  O=CC1=C(SCCl)OO1   activation energy 30.4 ± 2.1 kcal/mol, reaction energy 6.3 ± 0.6 kcal/mol  ([1,5] shift of a group)

---

From CC1(C)CC(N)CS1
  C=C(C)CC(N)CS   activation energy 67.2 ± 0.6 kcal/mol, reaction energy 18.3 ± 0.6 kcal/mol
  CC(C)=CC(N)CS   activation energy 74.2 ± 2.1 kcal/mol, reaction energy 17.4 ± 0.6 kcal/mol
  CC(C)CC(N)C=S   activation energy 75.0 ± 2.1 kcal/mol, reaction energy 17.7 ± 0.6 kcal/mol
  CSC(C)(C)CC=N   activation energy 97.8 ± 0.6 kcal/mol, reaction energy 15.3 ± 0.6 kcal/mol
  CC(C)(C)SCC=N   activation energy 99.2 ± 0.6 kcal/mol, reaction energy 14.5 ± 0.6 kcal/mol

---

From N=CC1CNNC1=O
  C#N.OC1=CCNN1   activation energy 47.7 ± 0.6 kcal/mol, reaction energy 33.5 ± 0.6 kcal/mol  (loss of hydrogen cyanide)
  N=CC1CNN=C1O   activation energy 56.7 ± 0.6 kcal/mol, reaction energy 8.9 ± 0.6 kcal/mol  ([1,3] hydrogen shift)
  O[C@]12N=C[C@H]1CNN2   activation energy 71.2 ± 0.6 kcal/mol, reaction energy 27.2 ± 0.6 kcal/mol
  [NH2+]=CC1CNN=C1[O-]   activation energy 72.0 ± 0.6 kcal/mol, reaction energy 37.3 ± 0.6 kcal/mol  ([1,5] hydrogen shift)
  N=C[C@H]1CN2N[C@@]12O   activation energy 95.5 ± 0.6 kcal/mol, reaction energy 45.2 ± 0.6 kcal/mol
  N[C@H]1[C@H]2CN1NC2=O   activation energy 97.0 ± 0.6 kcal/mol, reaction energy 24.4 ± 0.6 kcal/mol

---

From C=C/N=C/O.CC(C)/N=C/S
  CC(C)N(C=S)C(C)/N=C/O   activation energy 27.2 ± 0.8 kcal/mol, reaction energy -30.9 ± 0.8 kcal/mol  (addition)
  CC(C)N(C=S)CC/N=C/O   activation energy 33.9 ± 0.8 kcal/mol, reaction energy -28.6 ± 0.8 kcal/mol  (addition)

---

From O=C[C@@]12C[C@@H](C1)OCC2=O
  C=COCC(=O)C(=C)C=O   activation energy 54.1 ± 2.0 kcal/mol, reaction energy 10.3 ± 0.4 kcal/mol
  O=C[C@@]12C[C@@H](C1)OC=C2O   activation energy 72.8 ± 0.4 kcal/mol, reaction energy 8.5 ± 0.4 kcal/mol  ([1,3] hydrogen shift)
  O=CC1(C(=O)CO)C=CC1   activation energy 77.9 ± 0.4 kcal/mol, reaction energy 10.7 ± 0.4 kcal/mol
  O=C1CO[C@@H]2C[C@H]1C2.[C-]#[O+]   activation energy 83.0 ± 0.4 kcal/mol, reaction energy 0.5 ± 0.4 kcal/mol  (loss of carbon monoxide)